Calculated reactions, lowest barriers found (electronic energies, gas phase; products apart; machine-learned potential)

BC1=CO/C1=C(\C)F
→ BC(=C=C(C)F)C=O: barrier 122 ± 2 kJ/mol, ΔE = -22 ± 2 kJ/mol
→ BC1=C(C(=C)F)OC1: barrier 304 ± 2 kJ/mol, ΔE = -18 ± 2 kJ/mol
→ BC1=COC1=C=C.F: barrier 328 ± 2 kJ/mol, ΔE = 116 ± 2 kJ/mol
→ C[C@@H](F)C1=C2B[C@@H]2O1: barrier 372 ± 3 kJ/mol, ΔE = 178 ± 2 kJ/mol

* * *

COCSC#COC(C)=S
→ C=C=S.COCSC=C=O: barrier 163 ± 3 kJ/mol, ΔE = -16 ± 3 kJ/mol
→ COCC(=C=S)OC(C)=S: barrier 196 ± 3 kJ/mol, ΔE = -86 ± 3 kJ/mol
→ C=C([S-])[O+]=C=CSCOC: barrier 242 ± 9 kJ/mol, ΔE = 196 ± 9 kJ/mol
→ C=C(S)OC#CSCOC: barrier 277 ± 3 kJ/mol, ΔE = 53 ± 3 kJ/mol
→ C=O.CC(=S)OC(C)=C=S: barrier 342 ± 3 kJ/mol, ΔE = -51 ± 3 kJ/mol